Easiest reactions found, calculated (electronic energies, gas phase; reactants and products apart; closed-shell steps only)

reaction, barrier, reaction energy (kcal/mol)
CC[C@H](C)[C@@H]1C[C@](C)(O)C1>>CC[C@H](C)[C@H](C)CC(C)=O  74.0 ± 0.4  -13.6 ± 0.4
CC[C@H](C)[C@@H]1C[C@](C)(O)C1>>CC[C@H](C)[C@@H](C)CC(C)=O  75.5 ± 0.4  -13.5 ± 0.4
CNC#CCF.FOC=C1CC1>>C[NH+]=C=C(CF)C1(C([O-])F)CC1  6.5 ± 2.2  -79.7 ± 0.8
CCCCC(OC)C(=O)S>>CCCCC(OC)C(O)=S  33.4 ± 0.7  4.6 ± 0.7
CCCCC(OC)C(=O)S>>C=O.CCCC/C=C(/O)S  65.7 ± 0.7  28.9 ± 0.7
CCCCC(OC)C(=O)S>>C=CCC.CO/C=C(\O)S  69.7 ± 0.7  42.8 ± 0.7
CCCCC(OC)C(=O)S>>CCC/C=C/C(=O)S.CO  74.1 ± 0.7  15.4 ± 0.7
CCCCC(OC)C(=O)S>>CCCC/C(OC)=C(\O)S  74.2 ± 0.7  19.3 ± 0.7
CCCCC(OC)C(=O)S>>CCCCCOC.O=C=S  77.6 ± 0.7  -3.8 ± 0.7
[NH2+]=CCc1ccc(F)cc1>>NC[CH+]c1ccc(F)cc1  38.0 ± 0.7  26.2 ± 0.7
[NH2+]=CCc1ccc(F)cc1>>[NH2+]=C[C@H]1[C@@H]2C=CC(F)=C[C@H]12  53.6 ± 0.9  28.9 ± 0.8
[NH2+]=CCc1ccc(F)cc1>>[NH2+]=C/C=C1/C=CC(F)=CC1  71.3 ± 0.7  17.3 ± 0.7
[NH2+]=CCc1ccc(F)cc1>>N=CCC1=C[CH+]C(F)=CC1  76.8 ± 0.7  49.7 ± 0.7
[NH2+]=CCc1ccc(F)cc1>>[NH3+][C@H]1C=C2C=CC(F)=C[C@H]21  88.5 ± 0.8  47.1 ± 0.7